Calculated reactions, lowest barriers found (gas phase, no zero-point energy; reactants and products apart; closed-shell steps only)

**C[C@H]1SN[C@H](O)CC1=O**

| product | reaction energy (kcal/mol) | barrier (kcal/mol) | kind |
|---|---|---|---|
| CC(SN)C(=O)CC=O | 6.1 ± 0.7 | 43.0 ± 0.6 |  |
| CC1SNC=CC1=O.O | 8.9 ± 0.6 | 57.6 ± 0.6 | loss of water |
| CC1SN=CCC1=O.O | 8.4 ± 0.7 | 58.4 ± 0.6 | loss of water |
| CC1=C(O)CC(O)NS1 | 6.4 ± 0.6 | 70.0 ± 0.6 | [1,3] hydrogen shift |

**C/C=C1/CC(CC)C(=S)S1**

| product | reaction energy (kcal/mol) | barrier (kcal/mol) | kind |
|---|---|---|---|
| C=C1S/C(=C\CC)SC1C | 10.0 ± 0.7 | 70.5 ± 0.8 | [3,3] sigmatropic shift |
| C/C=C(\S)CC(=C=S)CC | 30.8 ± 0.7 | 72.8 ± 0.7 |  |
| CCC1=[S+]C([S-])=C(CC)C1 | 31.4 ± 2.1 | 75.5 ± 2.1 | [1,4] hydrogen shift |
| C=CC(=S)CC(C=S)CC | 29.2 ± 0.7 | 83.2 ± 0.7 |  |

**N[C@]1(C=S)OCC[C@@]1(F)Cl**

| product | reaction energy (kcal/mol) | barrier (kcal/mol) | kind |
|---|---|---|---|
| N=C(C=S)C(F)(Cl)CCO | 7.5 ± 0.7 | 54.9 ± 0.7 |  |
| N=C(C=S)OCCC(F)Cl | 3.8 ± 0.7 | 66.3 ± 2.1 |  |

**C#CC(N)=C=S.CCN=C=CF**

| product | reaction energy (kcal/mol) | barrier (kcal/mol) | kind |
|---|---|---|---|
| C#C/C(N)=C1/S/C(=N\CC)C1F | -59.8 ± 0.8 | 8.8 ± 0.8 | [2+2] cycloaddition |